Isomers, calculated energies in kcal/mol (electronic energies, gas phase; best shapes found; machine-learned potential, ±0.6 kcal/mol)

O=CP(CO)C(=O)O  0.0
O=C1OC(O)P1CO  8.7
O=CP1COC1(O)O  22.2

---

CCC1CCNCC1=O  0.0
CCC1=C(O)CNCC1  8.6
C=NC/C(O)=C(\C)CC  23.7
CCC(=C=O)CCNC  26.0